Easiest reactions found, calculated (gas phase, no zero-point energy; relative to separate molecules; machine-learned potential)

Reactions of CNN1C=CS1.S=C1COCS1

| product | barrier (kcal/mol) | reaction energy (kcal/mol) | kind |
|---|---|---|---|
| CNN1SCC1SC1=COCS1 | 22.3 ± 0.9 | -15.4 ± 0.8 | addition |

Reactions of N#CC(=S)C1OO1

| product | barrier (kcal/mol) | reaction energy (kcal/mol) | kind |
|---|---|---|---|
| N#C/C(=C\[O-])[S+]=O | 22.7 ± 2.1 | -63.5 ± 0.5 |  |
| N#CC(=S)OC=O | 30.6 ± 2.3 | -76.9 ± 0.5 |  |
| N#CC(=S)/C=[O+]\[O-] | 48.1 ± 2.1 | 22.8 ± 2.1 | ring opening |